Loss of hydrogen fluoride, calculated (electronic energies, gas phase; products apart; closed-shell steps only; from a machine-learned potential, ±3 kJ/mol)

reaction energy, barrier in kJ/mol
- COC(=O)C(Br)CCC(F)F → COC(=O)C(Br)C/C=C/F.F: 92, 289
- C=C[Si@@](C)(OC)[C@@](C)(O)F → C=C[Si](C)(OC)C(=C)O.F: 69, 191
- CC#CC(Br)CCC(F)F → CC#CC(Br)C/C=C/F.F: 93, 282
- C/C=C(\O)C(C)F → C=C/C(O)=C/C.F: 54, 278
- O/C=C(/CF)CBr → C=C(C=O)CBr.F: 15, 266
- O=C(OO)[C@@H]1C[C@@H](F)CO1 → F.O=C(OO)C1C=CCO1: 59, 257
- COC(=C=C=O)CCF → C=CC(=C=C=O)OC.F: 43, 249
- C[Si](C)(C)C(Br)CCC(F)(F)F → C[Si](C)(C)C(Br)CC=C(F)F.F: 136, 322
- COC(Br)CCC(F)(F)F → COC(Br)CC=C(F)F.F: 135, 321
- CC#CC(F)(NNC)ON → CC#C/C(=N/NC)ON.F: 30, 170
- C[C@@H](Cl)[C@]1(F)OCP1 → C/C(Cl)=C1\OCP1.F: 69, 220
- C=CCCC(C=C)C(F)F → C=CCC/C(C=C)=C\F.F: 66, 286